Calculated reactions, lowest barriers found (electronic energies, gas phase; reactants and products apart; machine-learned potential)

reaction, reaction energy, barrier (kcal/mol)
COC(CCl)[SiH2]C(C)C>>C=COC.CC(C)[SiH2]Cl  -15.8 ± 0.6  44.9 ± 0.6
COC(CCl)[SiH2]C(C)C>>CO[SiH](CCCl)C(C)C  -44.5 ± 0.6  60.3 ± 0.6
COC(CCl)[SiH2]C(C)C>>C.CC(C)[Si@H](Cl)[C@H]1CO1  -19.8 ± 0.6  82.8 ± 0.6
COC(CCl)[SiH2]C(C)C>>C.CC(C)[SiH2]O/C=C\Cl  -18.4 ± 0.6  83.6 ± 2.1
C/C(Cl)=N/O.OC=C=CS>>CC(Cl)([N-]O)/C(C=[SH+])=C/O  11.6 ± 2.1  25.9 ± 0.8
C#CC=C=NC.CCNCC=O>>C#C/C=C(\N=C)OCCNCC  -16.7 ± 0.8  39.0 ± 0.8
C#CC=C=NC.CCNCC=O>>CCNCC1OC=C=C/C1=N\C  -6.2 ± 0.8  43.8 ± 0.8
CC(O)(O)C#CN=C=O>>CC(=O)C#CN=C=O.O  5.7 ± 0.6  44.8 ± 0.6
CC(O)(O)C#CN=C=O>>CC(O)=C=C=NC(=O)O  -7.1 ± 0.6  55.1 ± 0.7
CC(O)(O)C#CN=C=O>>CC(O)=C=C(O)N=C=O  -6.9 ± 0.6  55.6 ± 0.6
CC(O)(O)C#CN=C=O>>C#CN=C=O.CC(=O)O  -3.4 ± 0.6  58.1 ± 0.6
CC(O)(O)C#CN=C=O>>C.O=C=NC#CC(=O)O  -1.9 ± 0.6  83.4 ± 0.7